Lowest calculated barriers found (gas phase, no zero-point energy; products apart; closed-shell steps only; machine-learned potential)

reactant: C=NC(C)(F)C(O)O
product: C/N=C(/C)F.O=CO
barrier: 43.3 ± 0.6 kcal/mol
reaction energy: -2.8 ± 0.6 kcal/mol

reactant: C=NC(C)(F)C(O)O
product: C=NC(C)(F)C=O.O
barrier: 47.1 ± 0.6 kcal/mol
reaction energy: 14.1 ± 0.6 kcal/mol

reactant: C=NC(C)(F)C(O)O
product: C=NC(=C)C(O)O.F
barrier: 56.8 ± 0.6 kcal/mol
reaction energy: 20.8 ± 0.6 kcal/mol

reactant: C=NC(C)(F)C(O)O
product: C[C@]1(F)NCO[C@@H]1O
barrier: 62.5 ± 0.6 kcal/mol
reaction energy: -8.3 ± 0.6 kcal/mol

reactant: C=NC(C)(F)C(O)O
product: C/C(=N\CF)C(O)O
barrier: 64.7 ± 0.6 kcal/mol
reaction energy: 1.6 ± 0.6 kcal/mol

---

reactant: C=C1COCC1F
product: C=C1C=COC1.F
barrier: 61.0 ± 0.5 kcal/mol
reaction energy: 3.2 ± 0.5 kcal/mol

reactant: C=C1COCC1F
product: C=C(C)C(F)C=O
barrier: 73.2 ± 2.1 kcal/mol
reaction energy: -4.2 ± 0.5 kcal/mol

reactant: C=C1COCC1F
product: C=C1COC(F)C1
barrier: 75.0 ± 0.6 kcal/mol
reaction energy: -11.4 ± 0.5 kcal/mol

reactant: C=C1COCC1F
product: C=C(F)C(=C)CO
barrier: 86.1 ± 0.5 kcal/mol
reaction energy: 2.6 ± 0.5 kcal/mol

---

reactant: C/C=C/C(C)(CC)CC
product: C=C.CC/C=C(\C)CC
barrier: 61.5 ± 0.4 kcal/mol
reaction energy: 25.6 ± 0.4 kcal/mol

reactant: C/C=C/C(C)(CC)CC
product: CC[C@]1(C)CC[C@H](C)C1
barrier: 74.8 ± 2.0 kcal/mol
reaction energy: -15.5 ± 0.4 kcal/mol

reactant: C/C=C/C(C)(CC)CC
product: CC[C@H]1[C@H](C)[C@]1(C)CC
barrier: 83.5 ± 2.0 kcal/mol
reaction energy: 5.7 ± 0.4 kcal/mol

---

reactant: CC1=C=CC(C)(C)CC1F
product: C=CF.CC#CC=C(C)C
barrier: 48.0 ± 0.7 kcal/mol
reaction energy: 14.4 ± 0.7 kcal/mol

reactant: CC1=C=CC(C)(C)CC1F
product: CC1=C=CC(C)(C)C=C1.F
barrier: 60.0 ± 0.7 kcal/mol
reaction energy: 27.8 ± 0.7 kcal/mol

reactant: CC1=C=CC(C)(C)CC1F
product: CC1=C[C@H]2C[C@@]2(C)C[C@H]1F
barrier: 79.3 ± 2.2 kcal/mol
reaction energy: -33.9 ± 0.7 kcal/mol

---

reactant: C=C1COC(N)(N=O)OC1
product: C=C1COC(=N)OC1.N=O
barrier: 42.9 ± 0.7 kcal/mol
reaction energy: 22.6 ± 2.1 kcal/mol

reactant: C=C1COC(N)(N=O)OC1
product: C=C(CO)COC(=N)N=O
barrier: 59.0 ± 0.7 kcal/mol
reaction energy: 9.7 ± 0.8 kcal/mol

reactant: C=C1COC(N)(N=O)OC1
product: C[C@@]12CO[C@@](N=O)(N1)OC2
barrier: 81.9 ± 0.8 kcal/mol
reaction energy: -2.3 ± 0.7 kcal/mol

---

reactant: NCC1=NCCN=C1
product: C=N/C=C(/CN)N=C
barrier: 44.3 ± 0.6 kcal/mol
reaction energy: 24.1 ± 0.6 kcal/mol

reactant: NCC1=NCCN=C1
product: NCC1=CN=CCN1
barrier: 50.4 ± 0.6 kcal/mol
reaction energy: -0.2 ± 0.6 kcal/mol

reactant: NCC1=NCCN=C1
product: NCC1=NCC=[NH+][CH-]1
barrier: 63.8 ± 0.6 kcal/mol
reaction energy: 18.4 ± 0.6 kcal/mol

reactant: NCC1=NCCN=C1
product: N/C=C1\C=NCCN1
barrier: 65.0 ± 0.6 kcal/mol
reaction energy: 1.5 ± 0.6 kcal/mol

reactant: NCC1=NCCN=C1
product: NC[C@H]1[C@@H]2N=CCN12
barrier: 66.9 ± 0.6 kcal/mol
reaction energy: 15.5 ± 0.6 kcal/mol

reactant: NCC1=NCCN=C1
product: NCC12CN1CC=N2
barrier: 66.9 ± 0.6 kcal/mol
reaction energy: 13.9 ± 0.6 kcal/mol